Isomers by computed energy, kcal/mol (electronic energies, gas phase; best shapes found; machine-learned potential)

O=C(CCl)CC1CCC1  0
C=C(CC)C/C(O)=C\Cl  5 ± 1
O/C(=C/Cl)CC1CCC1  10 ± 1

CC1C(Br)=CNC1(C)C  0
CC(C)=C(C)/C(Br)=C\N  9 ± 1
C/C(=C(\Br)C=N)C(C)C  9 ± 1

COC1CCNCCS1  0
C/C=N/CCSCOC  10 ± 1
C=CNCCSCOC  15 ± 1

O=CC=C=C1CC=NO1  0
OC=C=C=C1CC=NO1  17 ± 1
[NH+]#CCC([O-])=C=C=CO  35 ± 2
O/C=C1/C#CCC=NO1  44 ± 1

C=C(C)C(=O)CCC=O  0
CC1=COCCCC1=O  0
C=CCC(=O)C(C)C=O  7 ± 1
CC1=COCCC=C1O  11 ± 1
C/C=C/OCCC=C=O  26 ± 1
CC1=C2OC2CCOC1  45 ± 1

F/C=C1/COC(F)(Cl)C1  0
C#CCOC(F)(F)CCl  24 ± 1
C#CCOC(F)(Cl)CF  34 ± 1